Lowest calculated barriers found (electronic energies, gas phase; reactants and products apart; closed-shell steps only; from a machine-learned potential)

reaction, barrier, reaction energy (kcal/mol)
CN1NC(=S)CCC1=S>>CN1N=C(S)CCC1=S,31 ± 1,-1 ± 1
CN1NC(=S)CCC1=S>>C/N=C1/CCC(=N)SS1,48 ± 1,-11 ± 1
CN1NC(=S)CCC1=S>>C=NC(=S)CCC(=N)S,54 ± 1,9 ± 1
CN1NC(=S)CCC1=S>>CN1N2C(=S)CCC12S,68 ± 1,33 ± 1
CC1CN=N/C(=C(\N)NO)C1>>CC1C[N-][NH+]=C(/C(N)=N\O)C1,49 ± 1,-1 ± 1
CC1CN=N/C(=C(\N)NO)C1>>CC1C[N-]N=C(C(=N)[NH2+]O)C1,55 ± 1,22 ± 1
CC1CN=N/C(=C(\N)NO)C1>>C[C@H]1C=NN=C([C@@H](N)NO)C1,75 ± 1,-1 ± 1
C=CCNCS.NC1CC2=C1C2>>N[C@H]1C[C@H]2C[C@]21C/C=C\NCS,4 ± 1,-92 ± 1
O=CP(O)[SiH](O)S>>OC=P(=[OH+])[SiH](O)[S-],12 ± 1,11 ± 1
O=CP(O)[SiH](O)S>>O/P=C/O[SiH](O)S,21 ± 1,-14 ± 1
O=CP(O)[SiH](O)S>>O=CP(O)[SiH]([OH2+])[S-],37 ± 1,25 ± 1
O=CP(O)[SiH](O)S>>O=C[PH](=[OH+])[SiH](O)[S-],48 ± 1,7 ± 1
COn1oc(S)nc1=S.SCC1C=NO1>>COn1oc(SN2CC(CS)O2)nc1=S,40 ± 2,-6 ± 1
O=NCC(=O)Cl.SC1(Cl)CCN1>>CC(=O)Cl.O=NSC1(Cl)CCN1,37 ± 1,-10 ± 1
O=NCC(=O)Cl.SC1(Cl)CCN1>>O=NC[C@]1(Cl)N[C@@](S)(Cl)CCO1,51 ± 1,-30 ± 1
CCC(S)C#CCCOC>>CCC=C=C(S)CCOC,61 ± 2,-1 ± 1
CCC(S)C#CCCOC>>C=C.COCCC=C=CS,61 ± 1,27 ± 1
CCC(S)C#CCCOC>>C/C=C/C#CCCOC.S,63 ± 1,17 ± 1
CCC(S)C#CCCOC>>C=C=C(COC)C(S)CC,71 ± 1,-1 ± 1
CCC(S)C#CCCOC>>COCCC1CCC=C1S,78 ± 1,-29 ± 1
CC(/C=C(\N)O)CC=O>>CC(C=C=O)CC=O.N,43 ± 1,16 ± 1
CC(/C=C(\N)O)CC=O>>CC(CC=O)CC(N)=O,46 ± 1,-24 ± 1
CC(/C=C(\N)O)CC=O>>C[C@H]1CCO[C@H]1C(=N)O,58 ± 2,-11 ± 1
CC(/C=C(\N)O)CC=O>>CC(CC=O)CC(=N)O,63 ± 1,-11 ± 1
CC(/C=C(\N)O)CC=O>>CC(C=C=N)CC=O.O,66 ± 1,24 ± 1
CC(/C=C(\N)O)CC=O>>CC(/C=C\O)/C=C(\N)O,74 ± 1,6 ± 1
C1SCC12NO2.CCC(C)[SiH3]>>CCC(C)[SiH2]O.N=C1CSC1,30 ± 1,-83 ± 1
C/C(S)=C\N(N)/C(C)=C/F>>C/C(S)=C\[N+](=N)[C-](C)CF,38 ± 1,9 ± 1
C/C(S)=C\N(N)/C(C)=C/F>>C=C=CF.CC(S)/C=N/N,66 ± 1,29 ± 1
C/C(S)=C\N(N)/C(C)=C/F>>C.C/C(=C\F)N(N)C=C=S,103 ± 1,27 ± 1
C/C=C1/OB1O.CC1C=C1C#N>>C=C[C@]1([C@@H]2[C@@H](C)[C@H]2C#N)OB1O,18 ± 1,-58 ± 1
C1OC2CCN2O1>>OCOC1CC=N1,60 ± 1,-26 ± 1
C1OC2CCN2O1>>C=O.N=CCC=O,73 ± 1,-25 ± 1